Reactions found by calculation (gas phase, no zero-point energy; relative to separate molecules; machine-learned potential, ±0.8 kcal/mol)

reactant: CC/[CH:1]=C/[NH:2]O.N=C(O)[C:4](F)=[CH2:3]
product: CC[C@@H:1](/C=[N:2]/O)[CH2:3][C@@H:4](F)C(=N)O
bonds: broken N2–H5; formed C1–C3, H5–C4
barrier: 29.4 kcal/mol
reaction energy: -36.3 kcal/mol

reactant: CC/[CH:1]=[CH:2]/NO.OC(C(F)=[CH2:3])=[NH:4]
product: CC[C@@H:1]1[C@@H:2](NO)[NH:4]C(O)=C(F)[CH2:3]1
bonds: formed C1–C3, C2–N4
barrier: 29.7 kcal/mol
reaction energy: -26.6 kcal/mol

reactant: CC/C=C/[NH:1]O.OC(C(F)=[CH2:2])=[NH:3]
product: CC/C=C/[N:1](O)[CH2:2]/C(F)=C(/O)[NH2:3]
bonds: broken N1–H4; formed N1–C2, H4–N3
barrier: 40.7 kcal/mol
reaction energy: -8.2 kcal/mol

reactant: C=C(F)C(O)=[NH:3].CC/[CH:1]=[CH:2]/NO
product: C=C(F)/C(O)=[N:3]/[CH:2](NO)[CH2:1]CC
bonds: broken N3–H4; formed C1–H4, C2–N3
barrier: 56.1 kcal/mol
reaction energy: -19.8 kcal/mol